Calculated relative energies of isomers, kJ/mol (gas phase, electronic energies; best shapes found)

| isomer | energy |
|---|---|
| CC(=O)P(C)SC=O | 0 |
| CC(=O)P(C)OC=S | 32 ± 2 |
| C=C1OC(S)OP1C | 68 ± 2 |
| C=C(O)P(C)OC=S | 81 ± 2 |
| C=C1OSCOP1C | 145 ± 2 |

| isomer | energy |
|---|---|
| C[C@]1(Br)C=CN=C(F)[C@@]1(C)N | 0 |
| CC1=CC=N[C@@](F)(Br)[C@@]1(C)N | 8 ± 3 |
| C[C@@]1(F)C=CN=C(Br)[C@@]1(C)N | 28 ± 3 |
| C[C@@]12C=CN[C@@](F)(Br)[C@]1(N)C2 | 38 ± 3 |
| C[C@]12N[C@@]1(C)C=CN[C@@]2(F)Br | 58 ± 3 |

| isomer | energy |
|---|---|
| C=C(CC/C=C\CS)SN | 0 |
| C[C@@]1(SN)CC[C@H]1CC=S | 1 ± 3 |
| C=C(CC/C=C/CS)SN | 4 ± 3 |
| C[C@@]1(SN)CC[C@H]1/C=C/S | 10 ± 3 |

| isomer | energy |
|---|---|
| CC/C(=C\[PH](=N)O)OC | 0 |
| CC/C(=C\NPO)OC | 26 ± 3 |
| CC/C(=C\PNO)OC | 242 ± 3 |
| CC[C@@H](OC)[C@H]1PN1O | 288 ± 3 |
| CC/C(=C\[PH2]1NO1)OC | 316 ± 3 |
| CCC(C=[PH]=[NH+][O-])OC | 424 ± 9 |

| isomer | energy |
|---|---|
| C[C@@]1(Cl)CCC[C@H]1C(=O)Cl | 0 |
| CC1(Cl)CCC/C1=C(/O)Cl | 65 ± 3 |
| C/C(Cl)=C/CC/C=C(\O)Cl | 144 ± 3 |

| isomer | energy |
|---|---|
| CCC(C)CO[SiH2]O | 0 |
| CCCC(O)CO[SiH3] | 194 ± 2 |
| CCC(CO)CO[SiH3] | 197 ± 2 |